Loss of hydrogen fluoride, calculated barrier and reaction energy (gas phase, no zero-point energy; products apart; closed-shell steps only; machine-learned potential, ±2 kJ/mol)

(barrier, reaction energy; kJ/mol)
- CC(O)(F)C1=NC[OH+][BH2-]1 → C=C(O)C1=NC[OH+][BH2-]1.F: 240, +63
- F[C@@H]1C=N[C@@H](Br)SC1 → BrC1=NC=CCS1.F: 287, +7
- C=C(Br)C(C)(N)F → C=C(N)C(=C)Br.F: 185, +69
- CC(O)(F)C1=NC[OH+][BH2-]1 → CC(=O)C1=NC[OH+][BH2-]1.F: 189, +49
- NC(F)OCCF → F.FC1NCCO1: 287, +9
- CC1(F)CC=C1CN → C=C1CC=C1CN.F: 245, +72
- CNB(CN)OCF → CNB1CNCO1.F: 262, +10